Calculated reactions (electronic energies, gas phase; relative to separate molecules; ±0.7 kcal/mol)

product, barrier (kcal/mol)

# C=P.CSC(=O)C[Si](C)(C)C
CPO/C(=C\[Si](C)(C)C)SC	25.1  (addition)
C=PC(=O)C[Si](C)(C)C.CS	39.8
C=POC(C[Si](C)(C)C)SC	44.0  (addition)
C=PSC.C[Si](C)(C)CC=O	45.8

* * *

# C=P.CSC(=O)Cc1ccco1
CPO/C(=C\c1ccco1)SC	25.2  (addition)
CS/C(=C\c1ccco1)OCP	36.4  (addition)
C=PSC.O=CCc1ccco1	44.2

* * *

# C=P.CSC(=O)CBr
CPO/C(=C/Br)SC	24.3  (addition)
CSPCC(=O)CBr	26.1
CS/C(=C/Br)OCP	39.9  (addition)
C=POC(CBr)SC	42.3  (addition)

* * *

# CSC(=O)CC(C)C.P
CSC(O)(P)CC(C)C	52.9  (addition)
CC(C)CC(=O)P.CS	57.0
CC(C)CC=O.CSP	64.1
CSC(CC(C)C)OP	68.2  (addition)

* * *

# CSC(=O)COC(C)=O.P
CSC(O)(P)COC(C)=O	47.7  (addition)
CSC(=O)COC(C)(O)P	55.9  (addition)
CC(=O)P.CSC(=O)CO	60.3
CC(=O)OCC=O.CSP	62.8
CSC(COC(C)=O)OP	67.4  (addition)
CSC(=O)COC(C)OP	71.7  (addition)
CC=O.CSC(=O)COP	72.5

* * *

# CSC(=O)CCCO.P
CSC(O)(P)CCCO	54.8  (addition)
CSP.O=CCCCO	63.8
CSC(=O)CCCOP.[H][H]	66.6
CSC(CCCO)OP	67.7  (addition)